Easiest reactions found, calculated (gas phase, no zero-point energy; reactants and products apart; closed-shell steps only)

**C=CNP.C=N/C(N)=C/C**

| product | barrier (eV) | reaction energy (eV) | kind |
|---|---|---|---|
| C[C@@H]1C[C@@H](NP)CN=C1N | 1.50 ± 0.03 | -2.07 ± 0.03 | [4+2] cycloaddition |

* * *

**CC[C@@H](N=O)SO[C@@]12N[Si@@H]1O2**

| product | barrier (eV) | reaction energy (eV) | kind |
|---|---|---|---|
| CCC(N=O)SOC(=O)[NH+]=[SiH-] | 0.41 ± 0.03 | -0.07 ± 0.03 |  |

* * *

**C=C(C)CC(N)NN**

| product | barrier (eV) | reaction energy (eV) | kind |
|---|---|---|---|
| CC1(C)CC(N)NN1 | 2.34 ± 0.02 | -0.73 ± 0.02 |  |
| C=C(C)CC([NH3+])[N-]N | 2.49 ± 0.02 | 2.43 ± 0.02 | [1,3] hydrogen shift |
| C=C(C)C/C=N\N.N | 2.54 ± 0.02 | 0.29 ± 0.02 | loss of ammonia |
| C=C(C)C/C=N/N.N | 2.79 ± 0.02 | 0.26 ± 0.02 | loss of ammonia |
| CC1(C)CC(NN)N1 | 3.29 ± 0.02 | 0.27 ± 0.02 |  |

* * *

**CN(CN)C1(Br)CO1**

| product | barrier (eV) | reaction energy (eV) | kind |
|---|---|---|---|
| C=N.CNC1(Br)CO1 | 2.68 ± 0.02 | 0.92 ± 0.02 |  |

* * *

**C=CC(C)(N)N.CC(=N)N**

| product | barrier (eV) | reaction energy (eV) | kind |
|---|---|---|---|
| CC(=N)NC(C)C(C)(N)N | 1.40 ± 0.03 | -0.99 ± 0.03 | addition |
| CC(=N)NCCC(C)(N)N | 1.56 ± 0.03 | -0.88 ± 0.03 | addition |
| C/C(N)=N\CCC(C)(N)N | 2.39 ± 0.03 | -0.83 ± 0.03 | addition |

* * *

**CC(C)C(C)(F)CN(C)N**

| product | barrier (eV) | reaction energy (eV) | kind |
|---|---|---|---|
| C/C(=C/N(C)N)C(C)C.F | 2.52 ± 0.03 | 0.69 ± 0.03 | loss of hydrogen fluoride |
| C=C(CN(C)N)C(C)C.F | 2.80 ± 0.03 | 0.71 ± 0.03 | loss of hydrogen fluoride |

* * *

**BC(N)(P)C#CO**

| product | barrier (eV) | reaction energy (eV) | kind |
|---|---|---|---|
| NC([BH2-]P)=C=C=[OH+] | 0.12 ± 0.02 | -0.31 ± 0.02 | [1,2] shift of a group |
| BC(N)(P)C=C=O | 2.58 ± 0.02 | -1.32 ± 0.02 |  |

* * *

**CC(=S)[C@@](S)(Br)[C@@H](C)F**

| product | barrier (eV) | reaction energy (eV) | kind |
|---|---|---|---|
| C/C(SBr)=C(\S)C(C)F | 1.41 ± 0.09 | -0.24 ± 0.03 | [1,3] shift of a group |
| Br.CC(=S)C(=S)C(C)F | 1.56 ± 0.03 | 0.60 ± 0.03 | loss of hydrogen bromide |
| Br.CC(=S)/C(S)=C(\C)F | 1.85 ± 0.03 | 0.59 ± 0.03 | loss of hydrogen bromide |
| C=C(S)[C@@](S)(Br)[C@@H](C)F | 2.58 ± 0.03 | 0.12 ± 0.03 | [1,3] hydrogen shift |
| C=CC(S)(Br)C(C)=S.F | 2.66 ± 0.03 | 0.69 ± 0.03 | loss of hydrogen fluoride |
| C.C[C@@H](F)[C@@]1(Br)SC1=S | 3.13 ± 0.03 | 0.79 ± 0.03 | loss of methane |
| C[C@@H](F)[C@@]1(Br)SS[C@@H]1C | 3.23 ± 0.09 | -0.33 ± 0.03 |  |
| CC(=S)[C@](C)(Br)[C@@H](F)S | 4.44 ± 0.09 | -0.04 ± 0.03 |  |

* * *

**CB1C(=S)C1C.[C-]#[N+]C(=S)OC**

| product | barrier (eV) | reaction energy (eV) | kind |
|---|---|---|---|
| [C-]#[N+]C(=S)[O+](C)[B-]1(C)C(=S)C1C | 0.05 ± 0.04 | -0.31 ± 0.04 | addition |
| C=O.CB1[C@@H](C)[C@@]12S[C@@H]2N=C=S | 2.72 ± 0.04 | -1.23 ± 0.04 |  |

* * *

**CO[C@@](C)(F)[C@H](C)Cl**

| product | barrier (eV) | reaction energy (eV) | kind |
|---|---|---|---|
| C=C(OC)C(C)Cl.F | 2.34 ± 0.02 | 0.83 ± 0.02 | loss of hydrogen fluoride |
| CO/C(C)=C(/C)Cl.F | 2.41 ± 0.02 | 1.00 ± 0.03 | loss of hydrogen fluoride |
| C=C(F)C(C)Cl.CO | 3.31 ± 0.02 | 1.21 ± 0.02 | loss of methanol |
| C/C(F)=C(/C)Cl.CO | 3.38 ± 0.02 | 1.10 ± 0.03 | loss of methanol |
| CC(=O)C(C)Cl.CF | 3.43 ± 0.03 | 0.53 ± 0.02 | loss of fluoromethane |
| CC[C@H](Cl)[C@@](C)(O)F | 4.87 ± 0.09 | -0.47 ± 0.02 |  |

* * *

**C=C1CN=C=C1ON**

| product | barrier (eV) | reaction energy (eV) | kind |
|---|---|---|---|
| C=C1CN=C(N)C1=O | 0.50 ± 0.09 | -5.32 ± 0.09 | [1,3] shift of a group |

* * *

**CC[C@@H]1OC[C@@H](C)S1**

| product | barrier (eV) | reaction energy (eV) | kind |
|---|---|---|---|
| C/C=C/OCC(C)S | 2.77 ± 0.03 | 0.83 ± 0.02 |  |
| C/C=C\SC(C)CO | 3.13 ± 0.02 | 0.52 ± 0.02 |  |
| C/C=C\OC(S)CC | 3.36 ± 0.09 | 0.74 ± 0.02 |  |
| C=C(C)SC(O)CC | 3.43 ± 0.02 | 0.41 ± 0.02 |  |
| CCC1OCCCS1 | 4.06 ± 0.02 | 0.03 ± 0.02 |  |
| C[C@@H]1CO[C@@H](C)CS1 | 4.12 ± 0.02 | -0.10 ± 0.02 |  |
| C=C.CC(C)SC=O | 4.22 ± 0.02 | 0.90 ± 0.03 | loss of ethylene |